Isomers, calculated energies in kcal/mol (gas phase, electronic energies; best shapes found; ±0.6 kcal/mol)

COCSC(=O)NCF < OC1(NCF)COCS1 < COCSC(=N)OCF
0.0, 11.2, 22.7